Computed reactant, transition state and product (electronic energies, gas phase; from a machine-learned potential, ±0.03 eV)

CCC(=O)C1(O)CNCC1=O → CC[C@@]1(O)O[C@@]12CNCC2=O

Start (Å)
C -0.9 -1.7 2.6
C -0.8 -0.7 1.5
C -0.3 -1.2 0.2
O -0.1 -2.4 -0.0
C 0.2 -0.2 -0.8
O 0.6 -0.9 -2.0
C -0.7 0.9 -1.2
N 0.1 2.0 -1.8
C 1.3 2.0 -1.0
C 1.4 0.6 -0.3
O 2.3 0.3 0.4
H -1.5 -2.6 2.3
H -1.3 -1.3 3.5
H 0.1 -2.1 2.8
H -0.2 0.2 1.8
H -1.8 -0.3 1.3
H 0.7 -1.8 -1.8
H -1.5 0.6 -1.9
H -1.2 1.4 -0.3
H 0.4 1.6 -2.8
H 2.2 2.2 -1.6
H 1.2 2.7 -0.2

Saddle point (Å), 2.18 eV above the start
C -1.5 -2.0 2.1
C -1.2 -0.8 1.3
C -0.1 -0.9 0.4
O 0.7 -2.0 0.5
C 0.3 0.0 -0.6
O 0.3 -0.8 -1.7
C -0.5 1.3 -0.8
N 0.3 2.1 -1.7
C 1.7 2.0 -1.3
C 1.7 0.6 -0.5
O 2.7 0.1 -0.0
H -1.7 -2.9 1.5
H -2.4 -1.8 2.7
H -0.7 -2.2 2.8
H -1.1 0.1 1.9
H -2.1 -0.6 0.6
H 1.3 -1.9 -0.2
H -1.5 1.1 -1.3
H -0.7 1.9 0.1
H 0.3 1.7 -2.6
H 2.4 2.0 -2.1
H 1.9 2.7 -0.5

Product (Å), 0.70 eV from the start
C -1.8 -2.2 1.6
C -1.3 -0.8 1.3
C 0.0 -0.8 0.6
O 1.0 -1.4 1.3
C 0.3 0.2 -0.4
O -0.1 -1.1 -0.8
C -0.5 1.4 -0.9
N 0.4 2.2 -1.8
C 1.7 2.0 -1.3
C 1.8 0.6 -0.7
O 2.7 -0.1 -0.5
H -1.9 -2.8 0.6
H -2.7 -2.2 2.1
H -1.0 -2.8 2.2
H -1.1 -0.3 2.3
H -2.0 -0.3 0.8
H 1.8 -1.3 0.8
H -1.4 1.1 -1.4
H -0.7 2.0 -0.0
H 0.3 1.8 -2.7
H 2.5 2.1 -2.1
H 2.0 2.7 -0.5

Bond lengths, start to saddle to product (Å; atoms in order): O6–H17 0.97, 2.08, 2.48; C3–O6 2.40, 2.17, 1.42; O4–H17 1.98, 0.99, 0.97


CC[C@]1(Cl)OCON[C@H]1N → CCC1(Cl)C=NOCO1.N (loss of ammonia)

Start (Å)
C 2.4 0.1 0.8
C 1.2 -0.9 1.0
C -0.2 -0.2 0.5
Cl -0.5 1.1 1.7
O -1.1 -1.2 0.7
C -2.4 -0.9 0.2
O -2.4 0.2 -0.7
N -1.3 -0.2 -1.6
C -0.1 0.3 -1.0
N 0.1 1.7 -1.2
H 2.2 1.0 1.4
H 2.6 0.3 -0.2
H 3.3 -0.4 1.2
H 1.3 -1.7 0.3
H 1.0 -1.2 2.0
H -3.0 -0.6 1.1
H -2.8 -1.8 -0.2
H -1.5 0.5 -2.4
H 0.7 -0.3 -1.4
H -0.5 2.2 -0.6
H 1.1 2.0 -0.9

Saddle point (Å), 2.21 eV above the start
C 2.3 0.1 0.9
C 1.1 -0.9 1.0
C -0.2 -0.3 0.6
Cl -0.5 1.2 1.6
O -1.1 -1.2 0.8
C -2.4 -1.0 0.1
O -2.4 0.1 -0.7
N -1.3 -0.2 -1.7
C -0.1 0.1 -0.9
N -0.1 1.6 -1.2
H 2.2 1.0 1.5
H 2.5 0.4 -0.1
H 3.2 -0.4 1.3
H 1.3 -1.8 0.5
H 1.0 -1.2 2.1
H -3.1 -0.7 0.9
H -2.7 -1.9 -0.4
H -0.9 1.2 -2.0
H 0.8 -0.3 -1.4
H -0.5 2.2 -0.5
H 0.8 2.0 -1.6

Product (Å), 0.20 eV from the start
C 2.0 -0.2 0.7
C 0.8 -1.0 1.1
C -0.6 -0.4 0.8
Cl -0.7 1.1 1.8
O -1.6 -1.2 1.3
C -2.1 -1.9 0.2
O -2.8 -1.1 -0.7
N -1.8 -0.2 -1.3
C -0.8 0.1 -0.6
N 0.9 2.8 -1.5
H 2.0 0.7 1.3
H 2.0 0.1 -0.4
H 2.9 -0.7 0.9
H 0.8 -2.0 0.5
H 0.8 -1.3 2.1
H -2.9 -2.6 0.6
H -1.4 -2.5 -0.3
H 0.2 3.1 -2.2
H -0.1 0.8 -1.0
H 0.7 3.3 -0.6
H 1.8 3.1 -1.8

Changing bonds at start, saddle and product (Å; atoms numbered as listed): N8–H18 1.02, 1.52, 4.01; C9–N10 1.44, 1.53, 3.34; N10–H18 2.37, 1.19, 1.01


CC(C)(O)/C(N)=C(/N)Cl → CC(C)(O)C(N)=C=N.Cl (loss of hydrogen chloride)

Start (Å)
C -0.2 1.4 1.4
C 0.4 0.1 0.9
C 1.9 0.4 0.5
O 0.4 -0.8 2.0
C -0.4 -0.5 -0.2
N -1.3 -1.4 0.2
C -0.4 -0.1 -1.5
N -1.3 -0.7 -2.5
Cl 0.5 1.3 -2.2
H 0.3 1.8 2.2
H -1.3 1.2 1.7
H -0.3 2.2 0.6
H 2.0 1.2 -0.2
H 2.3 -0.5 0.1
H 2.4 0.6 1.5
H 1.2 -1.3 2.0
H -1.8 -1.9 -0.6
H -1.1 -1.9 1.0
H -0.8 -1.0 -3.3
H -2.0 -0.1 -2.7

Saddle point (Å), 1.72 eV above the start
C -0.2 1.3 1.5
C 0.4 0.0 0.9
C 1.7 0.3 0.3
O 0.5 -0.9 2.0
C -0.6 -0.6 -0.1
N -1.7 -1.3 0.4
C -0.5 -0.3 -1.4
N -0.6 -0.4 -2.7
Cl -0.0 2.2 -1.9
H 0.4 1.7 2.2
H -1.2 1.0 1.9
H -0.4 2.0 0.7
H 1.7 1.0 -0.5
H 2.2 -0.7 -0.1
H 2.4 0.7 1.1
H 1.2 -1.5 1.8
H -2.2 -1.8 -0.2
H -1.4 -1.7 1.3
H -0.1 -1.2 -3.1
H -0.8 0.4 -3.2

Product (Å), 0.77 eV from the start
C -0.3 1.2 1.5
C 0.4 -0.1 0.9
C 1.7 0.3 0.2
O 0.6 -1.0 2.0
C -0.6 -0.7 -0.1
N -1.8 -1.1 0.5
C -0.3 -0.8 -1.3
N -0.2 -0.6 -2.6
Cl -0.4 2.5 -2.6
H 0.4 1.6 2.2
H -1.2 0.9 2.0
H -0.5 1.9 0.7
H 1.5 1.0 -0.6
H 2.2 -0.6 -0.2
H 2.3 0.7 1.0
H 1.1 -1.7 1.7
H -2.4 -1.6 -0.1
H -1.7 -1.7 1.3
H 0.3 -1.3 -3.1
H -0.4 1.2 -2.8

Changing bonds at start, saddle and product (Å; atoms numbered as listed): C7–Cl9 1.76, 2.61, 3.57; N8–H20 1.01, 1.02, 1.87; Cl9–H20 2.94, 2.36, 1.30